Calculated reaction energies (gas phase, no zero-point energy; reactants and products apart; closed-shell steps only; from a machine-learned potential, ±2 kJ/mol)

**CC(=O)CC#N.NO**
* CC(O)(CC#N)NO, energy change -70 kJ/mol
* CC(=O)CC(=N)ON, energy change -49 kJ/mol
* CC(=O)CC(=N)NO, energy change -60 kJ/mol

---

**CS(=O)(=O)C#N.NO**
* CS(=O)O.N#C[NH2+][O-], energy change 155 kJ/mol
* CS(=O)O.N#CON, energy change 25 kJ/mol
* CS(=O)(O)(C#N)ON, energy change 185 kJ/mol
* CS(=O)(=O)C(=N)ON, energy change -86 kJ/mol

---

**N#CC#N.NO**
* N#CC(=N)NO, energy change -76 kJ/mol
* C#N.N#C[NH2+][O-], energy change 178 kJ/mol
* N=C=C=NNO, energy change 183 kJ/mol

---

**N#CBr.NO**
* Br.N#CNO, energy change -18 kJ/mol
* N=C(Br)NO, energy change -96 kJ/mol